Calculated relative energies of isomers, kcal/mol (gas phase, electronic energies; best shapes found)

O=NC(C[SiH3])c1ccc(F)cc1  0
O=N[C@@H]1C[SiH2][C@H]2C=C(F)CC=C21  10 ± 1
O=N[C@@H]1C[SiH2][C@@H]2C=C(F)CC=C12  11 ± 1
O=N/C(C[SiH3])=C1/C=CC(F)=CC1  23 ± 2
O=N[C@@H]1C[SiH2][C@H]2C=C1CC=C2F  45 ± 1

---

OC/C(=N\O)c1cccs1  0
OCC1=NO[C@@H]2C=CS[C@H]12  10 ± 1
O=NC(CO)c1cccs1  19 ± 1